Lowest calculated barriers found (gas phase, no zero-point energy; products apart; closed-shell steps only; machine-learned potential, ±0.7 kcal/mol)

reaction, reaction energy, barrier (kcal/mol)
CCN(C)/C(C(=O)F)=C(/C)F>>C/N=C(\C(=O)F)C(C)F.C=C  +20.3  59.5
CCN(C)/C(C(=O)F)=C(/C)F>>CN1CCC(C)(F)/C1=C(\O)F  +2.3  91.0
C=CC1(C)SCOC1=O>>C/C=C(/C)C(=O)OC=S  +7.2  47.6
C=CC1(C)SCOC1=O>>CC1=CCSCOC1=O  +1.2  77.6
C=CC1(C)SCOC1=O>>C=CC(C)(C=O)SC=O  +15.5  77.8
C=CC1(C)SCOC1=O>>C=C1[C@]2(C)SCO[C@]12O  +45.6  85.2